Calculated reactions (gas phase, no zero-point energy; products apart, ions in contact; from a machine-learned potential, ±0.6 kcal/mol)

CN[C:1](=C=[N:2][OH:3])SC → CN[C:1](C#[N:2])(SC)[OH:3] ([1,3] shift of a group): broken N2–O3; formed C1–O3; barrier 15.7 kcal/mol   energy change -56.9 kcal/mol

CSC(=C=[N:2][OH:3])[NH:1]C → CS/C(C#[N:2])=[N:1]\C.[OH2:3] (loss of water): broken N1–H4, N2–O3; formed O3–H4; barrier 18.9 kcal/mol   energy change -50.8 kcal/mol

CNC(SC)=[C:1]=N[OH:2] → CN/C(SC)=[CH:1]/N=[O:2] ([1,3] hydrogen shift): broken O2–H3; formed C1–H3; barrier 38.2 kcal/mol   energy change -11.4 kcal/mol

CNC(=[C:1]=NO)[S:2][CH3:3] → CNC(/[C:1](=N/O)[CH3:3])=[S:2] ([1,3] shift of a group): broken S2–C3; formed C1–C3; barrier 55.3 kcal/mol   energy change -43.8 kcal/mol

C=C=C(Br)[C@@H](C)[C@@:1](CC)([OH:2])[SH:3] → C=C=C(Br)C(C)[C:1](CC)=[S:3].[OH2:2] (loss of water): broken C1–O2, S3–H4; formed O2–H4; barrier 40.5 kcal/mol   energy change 10.0 kcal/mol

C=C=C(Br)[C@@H](C)[C@@:1](CC)([OH:2])[SH:3] → C=C=C(Br)C(C)[C:1](CC)=[O:2].[SH2:3] (loss of hydrogen sulfide): broken C1–S3, O2–H4; formed S3–H4; barrier 44.7 kcal/mol   energy change 6.7 kcal/mol

C=C=C(Br)[C@@H](C)[C@@:1](O)([SH:2])[CH2:3]C → C=C=C(Br)C(C)/[C:1](O)=[CH:3]/C.[SH2:2] (loss of hydrogen sulfide): broken C1–S2, C3–H4; formed S2–H4; barrier 53.5 kcal/mol   energy change 16.7 kcal/mol

CC[C@](S)([C@H](C)C(Br)=[C:2]=[CH2:1])[OH:3] → CC[C@]1(S)[C@H](C)C(Br)=[C:2]([CH3:1])[O:3]1 (rearrangement): broken O3–H4; formed C1–H4, C2–O3; barrier 59.0 kcal/mol   energy change -30.0 kcal/mol

C=C=C(Br)[C@@H:1](C)[C@:2](O)(CC)[SH:3] → C=C=C(Br)[CH2:1]C.CC[C:2](O)=[S:3] (fragmentation): broken C1–C2, S3–H4; formed C1–H4; barrier 69.3 kcal/mol   energy change 6.1 kcal/mol

CC(C)([OH2+:1])[CH2:2][Cl:3] → CC1(C)[OH+:1][CH2:2]1.[ClH:3] (loss of hydrogen chloride): broken O1–H4, C2–Cl3; formed O1–C2, Cl3–H4; barrier 50.5 kcal/mol   energy change 16.1 kcal/mol

C[C:1](C)([OH2+:2])[CH2:3]Cl → C[C:1](C)=[OH+:2].Cl[CH3:3] (loss of chloromethane): broken C1–C3, O2–H4; formed C3–H4; barrier 63.5 kcal/mol   energy change -6.0 kcal/mol